Isomers, calculated energies in kcal/mol (gas phase, electronic energies; best shapes found; machine-learned potential, ±0.5 kcal/mol)

| isomer | energy |
|---|---|
| C/C(=C/N)C[SiH3] | 0 |
| C=C([SiH3])CCN | 7 |
| C[C@@]1([SiH3])C[C@@H]1N | 11 |

| isomer | energy |
|---|---|
| C[SiH](C)PC[SiH3] | 0 |
| C[SiH2]CP[SiH2]C | 0 |
| CPC[SiH2]C[SiH3] | 10 |
| C[SiH2]CPC[SiH3] | 11 |